Hydrogen shift, calculated barrier (electronic energies, gas phase; closed-shell steps only)

barrier in kcal/mol
CN1COC(F)(Cl)CN1S → C[NH+]1COC(F)(Cl)[CH-]N1S: 70.0 ± 0.7
O=C=C1CCC(=S)C1=O → O=C1C(C#[O+])=CCC1[S-]: 72.7 ± 0.7
C[C@@H]1NN2C[C@]1(N)N2 → C[C@@H]1[NH2+]N2[CH-][C@]1(N)N2: 74.3 ± 0.6
CNCC1(O)CCCN1 → CNCC1(O)C[CH-]C[NH2+]1: 77.3 ± 0.6
O=NC1=CSCCC1 → [O-]/N=C1\CCC=[S+]C1: 81.1 ± 2.1
CCO/N=C1/CCC(O)=C1N → CCO[N-]C1=CCC(O)C1=[NH2+]: 88.1 ± 0.8